Computed reactant, transition state and product (gas phase, electronic energies; ±0.03 eV)

CP(C)c1ccc(C=O)o1 → CP1C[C@@]12C=C[C@@H](C=O)O2

19
reactant, positions in Å
C 1.37 -2.09 -0.42
C 1.50 -0.85 -1.09
C 0.58 -0.01 -0.53
O -0.10 -0.66 0.46
C 0.39 -1.93 0.51
P 0.17 1.72 -0.91
C 0.05 2.37 0.81
C -1.62 1.52 -1.27
C -0.14 -2.85 1.50
O -1.01 -2.59 2.30
H 1.93 -3.00 -0.59
H 2.17 -0.59 -1.89
H -0.57 1.74 1.44
H -0.37 3.37 0.76
H 1.05 2.44 1.24
H -2.06 2.51 -1.36
H -1.74 1.01 -2.22
H -2.13 0.96 -0.49
H 0.33 -3.85 1.46

19
transition state, 3.50 eV above the reactant
C 0.96 -1.86 -0.68
C 1.62 -0.71 -1.00
C 1.12 0.31 -0.13
O 0.45 -0.29 0.89
C -0.04 -1.46 0.29
P 0.38 1.85 -0.80
C -0.04 2.72 0.75
C -1.03 0.80 -1.07
C -0.69 -2.44 1.20
O -0.90 -2.25 2.37
H 1.02 -2.82 -1.17
H 2.31 -0.53 -1.81
H -0.48 2.05 1.48
H -0.75 3.52 0.51
H 0.86 3.17 1.16
H -1.89 0.86 -0.41
H -1.23 0.51 -2.10
H -0.86 -0.84 -0.44
H -1.00 -3.37 0.70

19
product, 1.29 eV relative to the reactant
C 0.37 -2.02 -0.91
C 0.59 -0.86 -1.55
C -0.10 0.22 -0.83
O -0.92 -0.40 0.13
C -0.47 -1.73 0.31
P 0.87 1.79 -0.41
C 0.05 2.24 1.17
C -0.63 1.46 -1.46
C 0.38 -1.88 1.56
O 0.74 -0.97 2.25
H 0.76 -2.99 -1.16
H 1.20 -0.71 -2.42
H -0.87 1.69 1.32
H -0.14 3.31 1.18
H 0.73 2.00 1.99
H -1.58 1.80 -1.08
H -0.52 1.56 -2.54
H -1.34 -2.38 0.40
H 0.68 -2.92 1.78

Bond lengths, start to saddle to product (Å; atoms in order): C8-H18 1.09, 1.76, 4.33; C3-C8 2.78, 2.40, 1.48; C5-H18 3.97, 1.26, 1.09